Lowest calculated barriers found (gas phase, no zero-point energy; relative to separate molecules; products apart, ions in contact; closed-shell steps only)

**CCC=C=O.O=NC(=O)CS**
1. C/C=C/C(=O)ONC(=O)CS; Ea = 16 ± 2 kcal/mol, energy change -58 ± 2 kcal/mol
2. CC/C=C(/O)SCC(=O)N=O; Ea = 33 ± 2 kcal/mol, energy change -17 ± 2 kcal/mol


**CCO[C@H](C)[C@@H](F)[C@@H](C)N**
1. CCO/C(C)=C\C(C)N.F; Ea = 66 ± 1 kcal/mol, energy change 13 ± 1 kcal/mol
2. C=C.C[C@@H](N)[C@H](F)[C@@H](C)O; Ea = 72 ± 1 kcal/mol, energy change 18 ± 1 kcal/mol
3. CCO[C@H](C)[C-](F)[C@@H](C)[NH3+]; Ea = 73 ± 1 kcal/mol, energy change 70 ± 1 kcal/mol
4. C/C=C(\F)C(C)N.CCO; Ea = 76 ± 1 kcal/mol, energy change 16 ± 1 kcal/mol
5. C.CCO[C@H](C)[C@@H](F)C=N; Ea = 90 ± 2 kcal/mol, energy change 19 ± 1 kcal/mol
6. CC.C[C@@H](N)[C@@](C)(F)C=O; Ea = 100 ± 1 kcal/mol, energy change 4 ± 1 kcal/mol


**CCOCN(O)SC**
1. CCO/C=N/SC.O; Ea = 52 ± 1 kcal/mol, energy change -36 ± 1 kcal/mol
2. CCOCN=O.CS; Ea = 56 ± 1 kcal/mol, energy change 18 ± 1 kcal/mol


**C1=CCSCC1.N/C=C(\O)PCl**
1. N[C@H](/C(O)=P\Cl)[C@H]1CCCSC1; Ea = 32 ± 1 kcal/mol, energy change -21 ± 1 kcal/mol
2. NC(C(=O)PCl)C1CCSCC1; Ea = 38 ± 1 kcal/mol, energy change -21 ± 1 kcal/mol
3. N[C@H]([C@@H]1C=CCSC1)[C@H](O)PCl; Ea = 43 ± 1 kcal/mol, energy change -14 ± 1 kcal/mol
4. N=CC(O)(PCl)C1CCSCC1; Ea = 45 ± 1 kcal/mol, energy change -21 ± 1 kcal/mol


**CC1CN(C)/C(=N\CN)S1**
1. C.CC1CN=C(/N=C/N)S1; Ea = 71 ± 1 kcal/mol, energy change -7 ± 1 kcal/mol
2. C.CC1CN=C(/N=C\N)S1; Ea = 73 ± 1 kcal/mol, energy change -10 ± 1 kcal/mol


**CSC(N)C1=CN1**
1. CSC1[NH2+]C=C1[NH-]; Ea = 22 ± 2 kcal/mol, energy change -10 ± 1 kcal/mol
2. CS.N/C=C1C=N\1; Ea = 35 ± 1 kcal/mol, energy change 3 ± 1 kcal/mol


**C1=CO[C@H]2NO[C@H]2C=1**
1. C#C/C=C/ONC=O; Ea = 30 ± 1 kcal/mol, energy change -40 ± 1 kcal/mol
2. C#CC=O.C1=CON1; Ea = 34 ± 1 kcal/mol, energy change 10 ± 1 kcal/mol
3. N=COC=C=CC=O; Ea = 39 ± 2 kcal/mol, energy change -73 ± 1 kcal/mol
4. ONC1C=C=C=CO1; Ea = 71 ± 1 kcal/mol, energy change 11 ± 1 kcal/mol


**C[C@]1(CON)CC[C@@H]1O**
1. C/C(=C\O)CON.C=C; Ea = 69 ± 2 kcal/mol, energy change 23 ± 1 kcal/mol
2. CC(CCC=O)CON; Ea = 77 ± 1 kcal/mol, energy change -10 ± 1 kcal/mol
3. CCC(C)(C=O)CON; Ea = 78 ± 1 kcal/mol, energy change -11 ± 1 kcal/mol


**CO[C@H](C)[C@](C)(CO)CCO**
1. C=O.CO[C@H](C)[C@@H](C)CCO; Ea = 94 ± 1 kcal/mol, energy change 17 ± 1 kcal/mol
2. CO[C@H](C)C[C@](C)(O)CCO; Ea = 105 ± 1 kcal/mol, energy change -3 ± 1 kcal/mol


**C=CC/C=N/N=C=CSO**
1. C=CC/C=N/C(C#N)SO; Ea = 25 ± 2 kcal/mol, energy change -39 ± 1 kcal/mol
2. C=CC/C=N/N=C1\CS1=O; Ea = 60 ± 1 kcal/mol, energy change 10 ± 1 kcal/mol
3. C#CN=[N+]=CCC=C.O[S-]; Ea = 65 ± 2 kcal/mol, energy change 56 ± 2 kcal/mol


**C/N=C(\C)C=S.O=C1C=CN1S**
1. C=C(C=S)N(C)C1CC(=O)N1S; Ea = 34 ± 1 kcal/mol, energy change -33 ± 1 kcal/mol
2. C=C(C=S)N(C)C1(O)C=CN1S; Ea = 41 ± 1 kcal/mol, energy change 1 ± 1 kcal/mol
3. C=N[C@](C)(C=S)O[C@H]1C=CN1S; Ea = 45 ± 1 kcal/mol, energy change 9 ± 1 kcal/mol


**PC1=N[C@H]2C[C@H]2S[SiH2]1**
1. P=C1N[C@H]2C[C@H]2S[SiH2]1; Ea = 38 ± 1 kcal/mol, energy change -7 ± 1 kcal/mol
2. PC1N=CC=CS[SiH2]1; Ea = 38 ± 1 kcal/mol, energy change -9 ± 1 kcal/mol
3. P[C@]12C[C@H](C=N1)S[SiH2]2; Ea = 39 ± 2 kcal/mol, energy change -25 ± 1 kcal/mol
4. [PH2]#C/N=C\CC1[SiH2]S1; Ea = 40 ± 2 kcal/mol, energy change 32 ± 1 kcal/mol
5. [SiH2]=C(P)/N=C/CC=S; Ea = 57 ± 1 kcal/mol, energy change 45 ± 1 kcal/mol
6. PC1=[SiH]SCCC=N1; Ea = 59 ± 2 kcal/mol, energy change 4 ± 1 kcal/mol